Loss of water: 10 computed examples (electronic energies, gas phase; products apart; closed-shell steps only; ±0.6 kcal/mol)

reaction energy in kcal/mol
- C=C(C(C)=C=N)[C@H](Cl)[C@@H](C)O → C=CC(Cl)C(=C)C(C)=C=N.O: 16.6
- CC1=C(CCO)CCC=N1 → C=CC1=C(C)N=CCC1.O: 8.6
- C=CC(O)(O)C(=O)C#N → C=CC(=O)C(=O)C#N.O: 9.9
- C/C(=C/N)CNCO → C=NC/C(C)=C\N.O: 11.0
- CC(N)C#CNC(O)O → CC(N)C#CNC=O.O: -0.3
- C/C=C(O)/C(Br)=C(\N)C(C)C → CC=C=C(Br)C(=N)C(C)C.O: 22.7
- C[C@H]1C=C1[C@@](C)(N)O → C=C(N)C1=CC1C.O: 11.2
- C=C=C(Cl)NNO → C=C=C(Cl)N=N.O: -19.0
- CC1=C(N)C(O)CC1 → C=C1CCC=C1N.O: 12.5
- CC(C)(Br)C(C(=S)Br)N(O)P → CC(C)(Br)/C(=N\P)C(=S)Br.O: -26.7